Computed activation energies (electronic energies, gas phase; relative to separate molecules; closed-shell steps only)

{"reactant": "CCOC(NC)C(C)C", "reactions_kcal_mol": [{"product": "CCO.CNC=C(C)C", "barrier": 57.0, "error": 0.6, "type": "loss of ethanol"}, {"product": "C/N=C/C(C)C.CCO", "barrier": 57.9, "error": 0.6, "type": "loss of ethanol"}, {"product": "CC(C)C=O.CCNC", "barrier": 72.2, "error": 0.6}, {"product": "C=C.CNC(O)C(C)C", "barrier": 73.8, "error": 0.6, "type": "loss of ethylene"}, {"product": "CC.CNC(=O)C(C)C", "barrier": 100.3, "error": 0.6, "type": "loss of ethane"}, {"product": "CCC.CCO/C=N/C", "barrier": 101.0, "error": 0.6}]}
{"reactant": "N[C@H]([SiH3])B[C@@H](O)CO", "reactions_kcal_mol": [{"product": "[NH2+]=C[BH-]([SiH3])C(O)CO", "barrier": 12.8, "error": 0.6, "type": "[1,2] shift of a group"}, {"product": "N[C@H]1B[C@H](CO)O[SiH2]1.[H][H]", "barrier": 46.9, "error": 0.6, "type": "loss of hydrogen"}, {"product": "C=C(O)BC(N)[SiH3].O", "barrier": 58.8, "error": 0.6, "type": "loss of water"}, {"product": "C[C@H](O)B[C@H](N)[SiH2]O", "barrier": 70.3, "error": 0.7}, {"product": "C=O.NC([SiH3])BCO", "barrier": 77.9, "error": 2.1, "type": "loss of formaldehyde"}]}
{"reactant": "C#CCN(C=O)CCc1ccccc1", "reactions_kcal_mol": [{"product": "C=C=CO/C=N\\CCc1ccccc1", "barrier": 62.4, "error": 1.0, "type": "[3,3] sigmatropic shift"}, {"product": "C=C=C.O=C=NCCc1ccccc1", "barrier": 65.3, "error": 1.0}, {"product": "O=CN1C=C=CC2(C=CC=CC2)CC1", "barrier": 72.3, "error": 1.0}, {"product": "O=C1C=CCN1CCc1ccccc1", "barrier": 73.7, "error": 2.2}, {"product": "OC1C=C=CN1CCc1ccccc1", "barrier": 95.5, "error": 2.2}]}
{"reactant": "CP(C)CN(C=O)CCC(=O)O", "reactions_kcal_mol": [{"product": "CCN(C=O)CP(C)C.O=C=O", "barrier": 76.3, "error": 0.8, "type": "loss of carbon dioxide"}, {"product": "CP(C)CN(C=O)CC=C=O.O", "barrier": 79.7, "error": 0.8, "type": "loss of water"}, {"product": "C=O.CP(C)C/N=C\\CC(=O)O", "barrier": 87.1, "error": 0.9, "type": "loss of formaldehyde"}]}
{"reactant": "C=CC(Cl)PO.OC1C=C1CBr", "reactions_kcal_mol": [{"product": "OP/C(Cl)=C/C[C@H]1[C@H](O)[C@@H]1CBr", "barrier": 25.2, "error": 0.8, "type": "addition"}, {"product": "C[C@H]([C@H]1/C(=C/Br)[C@H]1O)[C@@H](Cl)PO", "barrier": 36.8, "error": 0.8, "type": "addition"}, {"product": "C=C[C@H](Cl)PO[C@@]1(CBr)C[C@H]1O", "barrier": 49.1, "error": 0.8, "type": "addition"}]}
{"reactant": "C1=NC[C@H]2O[C@@H]12.[C-]#[N+]CC(C)=N", "reactions_kcal_mol": [{"product": "CC(=N)/C=N/[C]N1C[C@H]2O[C@H]2C1", "barrier": 46.9, "error": 0.9, "type": "addition"}]}